Calculated reactions, lowest barriers found (gas phase, electronic energies; reactants and products apart; ±0.5 kcal/mol)

reaction, reaction energy, barrier (kcal/mol)
CSCC=C=O>>C=CC=O.C=S,+25,52
CSCC=C=O>>CS/C=C/C=O,-7,61
CSCC=C=O>>O=C1CCSC1,-23,65
CSCC=C=O>>C=C=C=O.CS,+39,67
CSCC=C=O>>CC1CSC1=O,-21,71
CSCC=C=O>>CC(=O)C1CS1,-10,71
CC(=C=O)S(C)=O.c1c[nH]cn1>>C/C(=C(\[O-])n1ccnc1)[S+](C)O,-11,27
CC(=C=O)S(C)=O.c1c[nH]cn1>>CS(=O)C1(C)C(=O)C2N=CC1N2,-8,33
CC(=C=O)S(C)=O.c1c[nH]cn1>>C/C(=C(\O)n1ccnc1)S(C)=O,-13,40
CC(=C=O)S(C)=O.c1c[nH]cn1>>C/C(=C(\[O-])c1ncc[nH]1)[S+](C)O,-22,49
CC(=C=O)S(C)=O.c1c[nH]cn1>>CSC(C)=C=O.N=C/C=N\C=O,+11,68